Lowest calculated barriers found (gas phase, electronic energies; relative to separate molecules; ±0.03 eV)

Start: N=C(F)C=O.NC(N)OCS
1. N=C(F)C(O)SCOC(N)N; barrier 1.39 eV   energy change -0.74 eV